Computed activation energies (gas phase, electronic energies; relative to separate molecules; closed-shell steps only)

reaction, barrier (kJ/mol)
CO[C@@]1(N)C[SiH2][C@@H]1C>>C=C(OC)C(C)[SiH2]N,191 ± 3
CO[C@@]1(N)C[SiH2][C@@H]1C>>C/C=C(/C[SiH2]N)OC,196 ± 2
CO[C@@]1(N)C[SiH2][C@@H]1C>>C[C@H]1[SiH2]CO[C@]1(C)N,343 ± 3
CC(C)=CCOC(C)C=S>>CC1CSC(C)(C)C=CO1,136 ± 3
CC(C)=CCOC(C)C=S>>C/C=C\S.CC(C)=CC=O,178 ± 3
CC(C)=CCOC(C)C=S>>C=CC=S.CC(C)=CCO,297 ± 3
BC.N#CC1CCC1>>CBN=CC1CCC1,15 ± 2
COC1=C(O)SCC1>>CC1(O)SCCC1=O,192 ± 9
COC1=C(O)SCC1>>COC1(C(O)=S)CC1,235 ± 9
COC1=C(O)SCC1>>COC(=C=O)CCS,251 ± 2
COC1=C(O)SCC1>>C/C=C(/OC)C(O)=S,266 ± 3
C=CC(O)(CN)ON>>C=CC(=O)CN.NO,177 ± 2
C=CC(O)(CN)ON>>C/C=C(\O)CN.N=O,189 ± 2
C=CC(O)(CN)ON>>C/C=C(\O)ON.C=N,239 ± 2
C=CC(O)(CN)ON>>C=C/C(O)=C/N.NO,298 ± 2
C=CC(O)(CN)ON>>C[C@@H]1O[C@@]1(CN)ON,317 ± 2
C=[N+](C)[O-].N#Cc1ccc(N)cc1>>CN1C[C@@]2(C#N)C=CC(N)=C[C@H]2O1,111 ± 4
CC[C@@]1(C)CN(S)CC[C@@H]1C>>CCC1(C)C[NH+]([S-])CCC1C,190 ± 3
CC[C@@]1(C)CN(S)CC[C@@H]1C>>CCC(C)(C)C(C)CCN=S,466 ± 3
CC[C@@]1(C)CN(S)CC[C@@H]1C>>C=C1CN(S)CCC1C.CC,479 ± 3
C=[N+]=[N-].C[Si](C)(C)C#N>>C[Si](C)(C)C1=NN=NC1,87 ± 3
C=[N+]=[N-].C[Si](C)(C)C#N>>C[Si](C)(C)C1=NCN=N1,88 ± 3
C=[N+]=[N-].C[Si](C)(C)C#N>>C=NN(C#N)[Si](C)(C)C,164 ± 3
C=[N+]=[N-].C[Si](C)(C)C#N>>C=NN(C)[Si](C)(C)C#N,174 ± 3
C=[N+]=[N-].C[Si](C)(C)C#N>>C=NN=[N+]=C=[Si-](C)(C)C,199 ± 3